Computed reactions and their energies (electronic energies, gas phase; reactants and products apart)

reaction, reaction energy (kcal/mol)
N=C(N)C(=O)F.N[C@@H]1C[C@@H]1Br -> F.N=C(N)C(=O)N[C@@H]1C[C@@H]1Br | -16.9 ± 0.8
N=C(N)C(=O)F.N[C@@H]1C[C@@H]1Br -> NC(N)(N[C@@H]1C[C@@H]1Br)C(=O)F | -9.8 ± 0.8
C=NC1CNCO1 -> C1=NCNC1.C=O | 14.6 ± 0.5
C=NC1CNCO1 -> C=NCC(O)N=C | 6.7 ± 0.5
C=NC1CNCO1 -> C=NCO/C=N\C | 9.9 ± 0.5
C=NC1CNCO1 -> C/N=C/CNC=O | -16.0 ± 0.5
C=NC1CNCO1 -> C=NC.C=NC=O | 22.3 ± 0.5
C=C(C)/C(C)=N/C -> CC1=C(C)N(C)C1 | 16.4 ± 0.5
C=C(C)/C(C)=N/C -> C=NC(C)=C(C)C | 1.8 ± 0.5
[NH2+]=C1CON=C1[O-] -> N=C1CON=C1O | -17.0 ± 0.5
[NH2+]=C1CON=C1[O-] -> C=C(N)C(=O)N=O | 4.3 ± 2.1
CN1C(=O)[C@@](N)(O)[C@@H]1S -> CN1C(=O)C(=O)C1S.N | 15.0 ± 0.6
CN1C(=O)[C@@](N)(O)[C@@H]1S -> C[NH+]1C(=O)C(N)(O)C1[S-] | 27.1 ± 0.6
CN1C(=O)[C@@](N)(O)[C@@H]1S -> CN(CS)C(=O)C(N)=O | -21.1 ± 0.6
CN1C(=O)[C@@](N)(O)[C@@H]1S -> CN(C=S)/C([O-])=C(\[NH3+])O | 34.2 ± 0.6
CN1C(=O)[C@@](N)(O)[C@@H]1S -> C/N=C(\O)C(N)(O)C=S | 13.4 ± 0.6
C=NC(N)CCS -> NC1CCSCN1 | -14.8 ± 0.5
C=NC(N)CCS -> C/N=C/N.C=CS | 14.7 ± 0.5
C=NC(N)CCS -> C=N.N=CCCS | 20.3 ± 0.5
C=NC(N)CCS -> C=CC(N)N=C.S | 22.3 ± 0.5
C=NC(N)CCS -> CN1SCCC1N | -2.2 ± 0.5
C=NC(N)CCS -> C=NC(C)N.C=S | 26.1 ± 0.5